Computed reactions, easiest found (electronic energies, gas phase; reactants and products apart; from a machine-learned potential, ±0.6 kcal/mol)

From OC1=CCC1C(=S)S
- O=C1CCC1C(=S)S: activation energy 26 kcal/mol, reaction energy -13 kcal/mol
- O=C=CCC=C(S)S: activation energy 28 kcal/mol, reaction energy -2 kcal/mol
- C=C/C(O)=C/C(=S)S: activation energy 31 kcal/mol, reaction energy -21 kcal/mol
- C=C/C(O)=C\C(=S)S: activation energy 37 kcal/mol, reaction energy -9 kcal/mol


From C#C/N=C1/OCNO1
- C#CN=C=O.C=[NH+][O-]: activation energy 28 kcal/mol, reaction energy +15 kcal/mol
- C=C=NC(=O)ON=C: activation energy 76 kcal/mol, reaction energy -20 kcal/mol


From BO.C[Si](C)(C)/C=C\O
- C[Si](C)(C)C(BO)CO: activation energy 16 kcal/mol, reaction energy -32 kcal/mol
- C[Si](C)(C)/C=C\OBO.[H][H]: activation energy 27 kcal/mol, reaction energy -28 kcal/mol
- C[Si](C)(C)/C(BO)=C\O.[H][H]: activation energy 38 kcal/mol, reaction energy -3 kcal/mol
- BOC(O)C[Si](C)(C)C: activation energy 42 kcal/mol, reaction energy -17 kcal/mol
- C[Si](C)(/C=C\O)CBO.[H][H]: activation energy 42 kcal/mol, reaction energy 0 kcal/mol


From C=P.O/C=C\OC(F)(F)F
- CPC(C=O)OC(F)(F)F: activation energy 17 kcal/mol, reaction energy -34 kcal/mol
- CPO/C=C\OC(F)(F)F: activation energy 31 kcal/mol, reaction energy -32 kcal/mol
- C=PC(O)COC(F)(F)F: activation energy 44 kcal/mol, reaction energy -24 kcal/mol